Isomers, calculated energies in kcal/mol (gas phase, electronic energies; best shapes found)

O=C(O)NCCO < OC1(O)NCCO1 < OCCN=C(O)O
0.0, 16.2 ± 0.5, 20.8 ± 0.5

Nc1ccc(N(B(O)O)C(=O)O)cc1 < NC1=CC=C2C(C1)OB(O)N2C(=O)O < NC1=C[C@H]2OB(O)N(C(=O)O)[C@@H]2C=C1
0.0, 23.3 ± 1.0, 36.4 ± 1.0

O=C1CCC=C=C1F < O=C1CC2CC2=C1F < OC1=CCC=C=C1F
0.0, 3.0 ± 0.6, 10.6 ± 0.6

N#CC1C=CC=N1 < N#C[C@H]1[C@H]2C=CN12 < C1=C[C@@H]2N=C[C@@H]2N=1 < C1=CN2C=CC2N=1
0.0, 53.9 ± 0.5, 96.2 ± 2.1, 98.9 ± 2.1

C=NN/C(C)=N/N=C\CO < C=N/N=C(\CCO)NN=C < C=NNC(=C)/N=N/CCO
0.0, 3.3 ± 0.7, 12.1 ± 0.7

CC1=C(C)C(=C=O)CC1 < C=C/C(C)=C(/C)C=C=O < C=CC(C)C(C)=C=C=O < CC(=C=C=O)C1(C)CC1 < CC1(C2=C(C=O)C2)CC1 < C=C(C#CO)C1(C)CC1
0.0, 16.3 ± 0.4, 33.2 ± 0.4, 35.9 ± 0.4, 55.1 ± 0.4, 55.5 ± 0.4